Loss of hydrogen sulfide: 6 computed examples (gas phase, no zero-point energy; products apart; closed-shell steps only; machine-learned potential)

(barrier, reaction energy; kcal/mol)
- C[C@H](N)C[C@@](S)(Cl)N=C=N → CC(N)C/C(Cl)=N/C#N.S: 42.4 ± 0.8, +5.2 ± 0.7
- C/N=C(CO)\N=N\C(C)(O)S → C/N=C(CO)\N=N\C(C)=O.S: 49.4 ± 0.8, +10.8 ± 0.8
- CC/C(=N/C)C(C)S → C=N/C(=C/C)CC.S: 55.0 ± 0.6, +20.2 ± 0.6
- C[C@H]1OC[C@H](S)[C@]1(N)CN → C[C@H]1OC=C[C@]1(N)CN.S: 73.6 ± 2.1, +16.5 ± 0.7
- O=C=C1C[C@H](S)[C@H]1CCO → O=C=C1CC=C1CCO.S: 77.5 ± 0.7, +21.9 ± 0.7
- CC/C(S)=C(/S)C(C)O → CC=C=C(S)C(C)O.S: 83.6 ± 0.6, +34.2 ± 0.6